Calculated reaction energies (electronic energies, gas phase; products apart; closed-shell steps only; machine-learned potential, ±0.7 kcal/mol)

N[C@H]1OCC[C@H:1]([OH:2])[O:3]1>>NC(OCC[CH:1]=[O:2])[OH:3]
broken C1–O3, O2–H4; formed O3–H4
ΔE 8.2 kcal/mol

O[C@H]1CCO[C@H:2]([NH2:1])[O:3]1>>OC(CCO[CH:2]=[NH:1])[OH:3]
broken N1–H4, C2–O3; formed O3–H4
ΔE 4.1 kcal/mol

O[C@H]1CC[O:3][C@H:2]([NH2:1])O1>>OC(CC[OH:3])O[CH:2]=[NH:1]
broken N1–H4, C2–O3; formed O3–H4
ΔE 10.7 kcal/mol

N[C@H]1OC[CH2:1][C@H:2](O)[O:3]1>>NC(OC/[CH:1]=[CH:2]\O)[OH:3]
broken C1–H4, C2–O3; formed O3–H4
ΔE 14.8 kcal/mol


C[C@H]1CC[C@@H:1]([OH:2])[S:3][C@@]1(C)Cl>>C[C@@H](CC[CH:1]=[O:2])[C@](C)(Cl)[SH:3]
broken C1–S3, O2–H4; formed S3–H4
ΔE 14.4 kcal/mol

C[C@H]1CC[C@@H:1](O)[S:2][C@@:3]1(C)Cl>>C[C@@H](CC[C:1](O)=[S:2])[C@H:3](C)Cl
broken C1–H4, S2–C3; formed C3–H4
ΔE 4.1 kcal/mol

C[C@H]1C[CH2:1][C@@H:2]([OH:3])S[C@@]1(C)Cl>>C[C@@H](C[CH3:1])[C@](C)(Cl)S[CH:2]=[O:3]
broken C1–C2, O3–H4; formed C1–H4
ΔE 8.8 kcal/mol


CC(O)(P)/[C:2](=C/C=[O:3])C[CH3:1]>>CC(O)(P)[C:2]1(/C=C\[OH:3])C[CH2:1]1
broken C1–H4; formed C1–C2, O3–H4
ΔE 13.2 kcal/mol

CC/[C:1](C(C)(O)[PH2:3])=[CH:2]\C=O>>CC[C@@:1]1([CH2:2]C=O)[C@](C)(O)[PH:3]1
broken P3–H4; formed C1–P3, C2–H4
ΔE -3.0 kcal/mol

CC/C(=C\C=O)[C:1](P)([CH3:2])[OH:3]>>CC/C(=C\C=O)[C:1](P)=[CH2:2].[OH2:3]
broken C1–O3, C2–H4; formed O3–H4
ΔE 11.1 kcal/mol

CC(O)(P)/C(=C/C=[O:3])[CH2:2][CH3:1]>>CC(O)(P)C(/C=C\[O:3][CH3:1])=[CH2:2]
broken C1–C2; formed C1–O3
ΔE 18.9 kcal/mol

CC/[C:1](=C\C=O)[C:2](C)(P)[OH:3]>>CC/[CH:1]=C\C=O.C[C:2](P)=[O:3]
broken C1–C2, O3–H4; formed C1–H4
ΔE 11.6 kcal/mol